Computed reactions, easiest found (gas phase, electronic energies; reactants and products apart; closed-shell steps only; from a machine-learned potential)

reaction, barrier, reaction energy (kJ/mol)
BOCN=O.CC(=S)/N=C/Cl>>C/C(=N/CCl)SBOCN=O  13 ± 3  -163 ± 3
CC1=C=NC(N)(Cl)C1>>CC1(Cl)[C]N=C(N)C1  61 ± 9  -75 ± 9
CC1=C=NC(N)(Cl)C1>>CC1=C=NC(=N)C1.Cl  84 ± 9  +52 ± 9
C/C(F)=C(/Cl)O/C=N/N>>C/C(F)=C(/Cl)N(N)C=O  209 ± 3  -86 ± 3
C/C(F)=C(/Cl)O/C=N/N>>C/C(F)=C(/Cl)O/[C-]=N/[NH3+]  225 ± 3  +194 ± 3
CCN(C)/C(O)=C(/S)Cl>>CC[NH+](C)/C([O-])=C(/S)Cl  149 ± 3  +45 ± 3
CCN(C)/C(O)=C(/S)Cl>>CCN(C)C(O)=C=S.Cl  239 ± 3  +113 ± 3
CCN(C)/C(O)=C(/S)Cl>>C/N=C(/O)C(S)Cl.C=C  254 ± 3  +72 ± 3
CCN(C)/C(O)=C(/S)Cl>>C=C.CN/C(O)=C(/S)Cl  322 ± 3  +95 ± 3
CC(C)NC(=S)C(O)C1CC1>>CC(C)N[C@@]1(S)O[C@@H]1C1CC1  211 ± 3  +139 ± 3
CC(C)NC(=S)C(O)C1CC1>>C=CC.N=C(S)C(O)C1CC1  254 ± 3  +146 ± 3
CC(C)NC(=S)C(O)C1CC1>>CC(C)/N=C(\S)C(O)C1CC1  314 ± 3  +53 ± 3
CC(C)NC(=S)C(O)C1CC1>>CC(C)NC(=S)C=C1CC1.O  340 ± 3  +102 ± 3
CC(C)NC(=S)C(O)C1CC1>>CC(C)N=C=S.OCC1CC1  376 ± 3  +86 ± 3
C/C(=C(/F)Cl)[C@@H](C)[C@H](C)O>>C/C=C(/C)C(F)Cl.CC=O  205 ± 3  +49 ± 3
C/C(=C(/F)Cl)[C@@H](C)[C@H](C)O>>C/C=C(\C)C(F)Cl.C=CO  253 ± 3  +83 ± 3
C/C(=C(/F)Cl)[C@@H](C)[C@H](C)O>>C/C=C(C)/C(C)=C(\F)Cl.O  293 ± 3  +51 ± 3
C/C(=C(/F)Cl)[C@@H](C)[C@H](C)O>>C=CC(C)/C(C)=C(\F)Cl.O  299 ± 3  +69 ± 3
C/C(=C(/F)Cl)[C@@H](C)[C@H](C)O>>C[C@@H]1O[C@@](C)([C@@H](F)Cl)[C@H]1C  306 ± 3  +4 ± 3
C/C(=C(/F)Cl)[C@@H](C)[C@H](C)O>>CC/C(C)=C(\F)Cl.CC=O  381 ± 3  +57 ± 3
C/C(=C(/F)Cl)[C@@H](C)[C@H](C)O>>CC1=C(Cl)C[C@H](O)[C@@H]1C.F  394 ± 3  -39 ± 3
CC1=C(F)CC(Cl)C1>>CC1=C(F)C=CC1.Cl  237 ± 2  +66 ± 2
CC1=C(F)CC(Cl)C1>>CC1=C(F)CC=C1.Cl  238 ± 2  +69 ± 2
CC1=C(F)CC(Cl)C1>>CC1=C(F)CCC1Cl  283 ± 3  -9 ± 2
CC1=C(F)CC(Cl)C1>>CC1=C(F)C(Cl)CC1  295 ± 3  -1 ± 2
CC1=C(F)CC(Cl)C1>>CC1=C=CC(Cl)C1.F  453 ± 2  +310 ± 3
C[C@@H]1C(=S)[C@H]1CCC=O>>CC1S/C1=C\CCC=O  102 ± 3  -46 ± 3
C[C@@H]1C(=S)[C@H]1CCC=O>>CC1=C2S[C@@H](O)CC[C@@H]12  176 ± 3  +41 ± 3
C[C@@H]1C(=S)[C@H]1CCC=O>>C[C@H]1[C@@H]2CC=CO[C@]12S  191 ± 3  -39 ± 3
C[C@@H]1C(=S)[C@H]1CCC=O>>C[C@H]1C2=C1S[C@H](O)CC2  200 ± 3  +45 ± 3
C[C@@H]1C(=S)[C@H]1CCC=O>>C/C=C(\C=S)CCC=O  245 ± 3  -80 ± 3
C[C@@H]1C(=S)[C@H]1CCC=O>>CC1=C2SOCCCC12  253 ± 3  +94 ± 3
C[C@@H]1C(=S)[C@H]1CCC=O>>C[C@@H]1C(=S)[C@H]1C/C=C/O  290 ± 3  +38 ± 3
C=C=C(F)CS.O=COC1NS1>>C=C[C@@](F)(CS)N1S[C@@H]1OC=O  253 ± 4  -170 ± 4
C=C=C(F)CS.O=COC1NS1>>C/C(=C(/F)CS)N1SC1OC=O  281 ± 4  -159 ± 4
CC1(C)C(CO)N1S>>CC1(C)C(CO)[NH+]1[S-]  187 ± 2  +34 ± 2
CC1(C)C(CO)N1S>>C=C(C)C(CO)NS  237 ± 2  -31 ± 2
CC1(C)C(CO)N1S>>CC(C)(/C=C/O)NS  239 ± 2  -53 ± 2
CC1(C)C(CO)N1S>>C=C1N(S)C1(C)C.O  326 ± 2  +79 ± 2
CB(C)N=C=N.O=NC1OC1=O>>CB(C)/N=C(/N)O/N=C1/OC1=O  123 ± 4  -97 ± 4
CB(C)N=C=N.O=NC1OC1=O>>CB(C)N(C#N)[C@@]1(O)O[C@@H]1N=O  126 ± 4  -61 ± 4
CB(C)N=C=N.O=NC1OC1=O>>CB(C)N=C=N[C@@]1(O)O[C@@H]1N=O  161 ± 4  -59 ± 4
[BH3-][SH+]CC#CC>>BSCC#CC.[H][H]  97 ± 2  -4 ± 2